Ring closure (ring of 4), calculated reaction energy (gas phase, no zero-point energy; machine-learned potential, ±0.5 kcal/mol)

reaction energy in kcal/mol
C/C(=C\C1=NS1)C(F)=C=O>>CC1=C(F)C(=O)C1C1=NS1  -7
C=C(O)/C(Cl)=C\C>>CC1CC(O)=C1Cl  4
O=Nc1cscc1O>>OC1=CSC2ON=C12  39
C=C=C(C)C(C)=C=O>>C=C1C(=O)C(C)=C1C  -18
COC1=C(F)C=C=CC1>>COC12CC=C1C=C2F  25
CC/C=C(\OC)C(C)=O>>CCC1OC(C)=C1OC  26
C=CC(=C)C=S>>S=CC1=CCC1  6
C=C=C1OCC(C)CC1=C>>C=C1CC2=C1OCC(C)C2  -10
C/C=C(C)/C(=C/CC)CO>>CC[C@@H]1C(CO)=C(C)[C@H]1C  4
C/C=C(O)/C(C=O)=C/C>>C[C@@H]1C(O)=C(C=O)[C@H]1C  -1
C#CCC(=O)/C=C(/C)[O-]>>[CH-]=C1CC(=O)C1C(C)=O  42
CC(=N)/C(F)=C(/C)C=O>>CC1=C(F)C(C)(C=O)N1  21